Addition, calculated (electronic energies, gas phase; relative to separate molecules; machine-learned potential)

(barrier; kJ/mol)
CN=S.O=C1CC=CN1 | CNSC1C=CC(=O)N1 | 50 ± 9
C[C@@H]1O[C@]1(C)Cl.N=C=NN=O | C[C@]1(Cl)O[C@]1(C)C(=N)/N=N\O | 159 ± 3
OC1CC1=S.OC1N=CSN1 | OC1=C(SN2CSNC2O)C1 | 191 ± 3
CC(N)(Br)C=O.N=CSO | C[C@@](N)(Br)[C@@H](O)OSC=N | 166 ± 3
CC(=O)N1C=N1.ClCC1=CNC1 | C[C@@](O)([C@@H]1NC/C1=C\Cl)N1C=N1 | 159 ± 4
C#CC#CNC.C=C(C)C | C#CC(=C=NC)CC(C)C | 121 ± 3